Computed reactions, easiest found (electronic energies, gas phase; products apart; closed-shell steps only; from a machine-learned potential, ±0.5 kcal/mol)

Reactant: C=CC(OC(=O)CC=O)C(=O)O
Product: C/C=C/OC(=O)CC=O.O=C=O
Barrier: 44.2 kcal/mol
Reaction energy: -8.5 kcal/mol

Reactant: C=CC(OC(=O)CC=O)C(=O)O
Product: O=CCC(=O)OC/C=C/C(=O)O
Barrier: 45.8 kcal/mol
Reaction energy: -3.5 kcal/mol

Reactant: C=CC(OC(=O)CC=O)C(=O)O
Product: O=CCC(=O)OC/C=C\C(=O)O
Barrier: 46.3 kcal/mol
Reaction energy: -2.6 kcal/mol

Reactant: C=CC(OC(=O)CC=O)C(=O)O
Product: C/C=C\OC(=O)CC=O.O=C=O
Barrier: 50.1 kcal/mol
Reaction energy: -8.8 kcal/mol

Reactant: C=CC(OC(=O)CC=O)C(=O)O
Product: C=CC(OC(=O)/C=C/O)C(=O)O
Barrier: 63.6 kcal/mol
Reaction energy: +3.4 kcal/mol

Reactant: C=CC(OC(=O)CC=O)C(=O)O
Product: C=CC(O)C(=O)O.O=C=CC=O
Barrier: 70.2 kcal/mol
Reaction energy: +29.1 kcal/mol

Reactant: C=CC(OC(=O)CC=O)C(=O)O
Product: C=CCOC(=O)CC=O.O=C=O
Barrier: 77.0 kcal/mol
Reaction energy: -6.1 kcal/mol

Reactant: C=CC(OC(=O)CC=O)C(=O)O
Product: O=CCC(=O)OC1CCOC1=O
Barrier: 84.5 kcal/mol
Reaction energy: -6.5 kcal/mol

Reactant: C=CCOC(=O)COC(C)=O
Product: C=CCOC1(O)COC(=C)O1
Barrier: 63.0 kcal/mol
Reaction energy: +33.9 kcal/mol

Reactant: C=CCOC(=O)COC(C)=O
Product: C=C=C.CC(=O)OCC(=O)O
Barrier: 65.4 kcal/mol
Reaction energy: +25.0 kcal/mol

Reactant: C=CCOC(=O)COC(C)=O
Product: C/C=C\OC(=O)COC(C)=O
Barrier: 65.8 kcal/mol
Reaction energy: -2.7 kcal/mol

Reactant: C=CCOC(=O)COC(C)=O
Product: C=CCOC(=O)COC(=C)O
Barrier: 77.8 kcal/mol
Reaction energy: +27.7 kcal/mol

Reactant: C=CCOC(=O)COC(C)=O
Product: CC(=O)OC1CCCOC1=O
Barrier: 98.3 kcal/mol
Reaction energy: -16.4 kcal/mol

Reactant: C=CCOC(=O)COC(C)=O
Product: C=CC=O.CC(=O)OC[C]O
Barrier: 102.1 kcal/mol
Reaction energy: +76.9 kcal/mol

Reactant: C=CCOC(=O)COC(C)=O
Product: C=CCOC(=O)COC.[C-]#[O+]
Barrier: 111.3 kcal/mol
Reaction energy: +29.6 kcal/mol